Computed barriers and reaction energies (electronic energies, gas phase; reactants and products apart; closed-shell steps only; machine-learned potential)

CC[Si@H](C)[C@@H:2](C=[CH2:1])[NH:3][CH2:4]C → CC[SiH](C)/[CH:2]=C\[CH3:1].C[CH:4]=[NH:3] (fragmentation): broken C2–N3, C4–H5; formed C1–H5; ΔE = 34 ± 3 kJ/mol, barrier 209 ± 3 kJ/mol

CCN[C@H:2](C=[CH2:1])[Si@H:3](CC)[CH3:4] → CCN/[CH:2]=C\[CH3:1].CC[SiH:3]=[CH2:4] (fragmentation): broken C2–Si3, C4–H5; formed C1–H5; ΔE = 188 ± 3 kJ/mol, barrier 243 ± 3 kJ/mol

C=C[C@@H:1]([NH:2][CH2:3]C)[Si@@H:4](C)CC → C=C[C@H:1]([NH:2][Si@@H:4](C)CC)[CH2:3]C (rearrangement): broken C1–Si4, N2–C3; formed C1–C3, N2–Si4; ΔE = -92 ± 3 kJ/mol, barrier 367 ± 9 kJ/mol

C=C[C@H]([Si@@H](C)CC)[NH:1][CH2:2][CH3:3] → C=C[C@H]([Si@@H](C)CC)[N:1]=[CH2:2].[CH4:3] (loss of methane): broken N1–H4, C2–C3; formed C3–H4; ΔE = 62 ± 3 kJ/mol, barrier 367 ± 9 kJ/mol

C=[CH:1][C@H:2]([Si@@H](C)CC)[NH:3]CC → C=[CH2:1].CC[SiH](C)/[CH:2]=[N:3]/CC (loss of ethylene): broken C1–C2, N3–H4; formed C1–H4; ΔE = 81 ± 3 kJ/mol, barrier 445 ± 3 kJ/mol

* * *

CC[CH2:3]C(Br)=[NH:4].C[C:1]1=[C:2](BS)C1 → CC/[CH:3]=C(\Br)[NH:4][C@:1]1(C)C[C@H:2]1BS (addition): broken C3–H5; formed C1–N4, C2–H5; ΔE = -116 ± 4 kJ/mol, barrier 122 ± 4 kJ/mol

* * *

C/C(=[CH:1]\Br)[O:2][CH2:3]F → CC([CH:1](Br)[CH2:3]F)=[O:2] ([1,3] shift of a group): broken O2–C3; formed C1–C3; ΔE = -67 ± 2 kJ/mol, barrier 321 ± 2 kJ/mol

C/[C:1](=C\Br)[O:2][CH2:3][F:4] → C/[C:1](=C\Br)[F:4].[O:2]=[CH2:3] (loss of formaldehyde): broken C1–O2, C3–F4; formed C1–F4; ΔE = 76 ± 2 kJ/mol, barrier 331 ± 2 kJ/mol

C/[C:1](=[CH:2]\Br)[O:3]CF → C[C:1]#[C:2]Br.FC[OH:3] (fragmentation): broken C1–O3, C2–H4; formed O3–H4; ΔE = 159 ± 2 kJ/mol, barrier 338 ± 2 kJ/mol

FC[O:3]/[C:2](=C/Br)[CH3:1] → BrC=[C:2]=[CH2:1].FC[OH:3] (fragmentation): broken C1–H4, C2–O3; formed O3–H4; ΔE = 147 ± 2 kJ/mol, barrier 357 ± 2 kJ/mol

C/[C:1](=C\Br)[O:2][CH2:3]F → C/[CH:1]=C\Br.F[CH:3]=[O:2] (fragmentation): broken C1–O2, C3–H4; formed C1–H4; ΔE = -7 ± 2 kJ/mol, barrier 397 ± 2 kJ/mol

* * *

CC(=[CH2:1])[NH:2][CH:3](O)[OH:4] → CC([CH3:1])=[NH:2].O[CH:3]=[O:4] (loss of formic acid): broken N2–C3, O4–H5; formed C1–H5; ΔE = -10 ± 2 kJ/mol, barrier 125 ± 2 kJ/mol

C=C(C)N[CH:1]([OH:2])[OH:3] → C=C(C)N[CH:1]=[O:3].[OH2:2] (loss of water): broken C1–O2, O3–H4; formed O2–H4; ΔE = -3 ± 2 kJ/mol, barrier 160 ± 2 kJ/mol

C=C(C)[NH:1][CH:2](O)[OH:3] → C=C(C)[NH2:1].O[CH:2]=[O:3] (loss of formic acid): broken N1–C2, O3–H4; formed N1–H4; ΔE = 6 ± 2 kJ/mol, barrier 171 ± 2 kJ/mol

C=C(C)[NH:1][CH:2](O)[OH:3] → C=C(C)/[N:1]=[CH:2]/O.[OH2:3] (loss of water): broken N1–H4, C2–O3; formed O3–H4; ΔE = 40 ± 2 kJ/mol, barrier 234 ± 2 kJ/mol

CC(=[CH2:1])[NH:2]C(O)O → CC([CH3:1])=[N:2]C(O)O ([1,3] hydrogen shift): broken N2–H3; formed C1–H3; ΔE = -10 ± 2 kJ/mol, barrier 276 ± 2 kJ/mol